Calculated reaction energies (gas phase, electronic energies; relative to separate molecules; machine-learned potential)

# CC1(C)N=C=CC1C=O

| product | reaction energy (kcal/mol) | kind |
|---|---|---|
| CC1(C)[C@H](C#N)[C@H]1C=O | -66 ± 2 | [1,3] shift of a group |
| CC(C)=[N+]=C=C/C=C\[O-] | -23 ± 2 | ring opening |


# C=CC(=C)C#N.PC1=CCN=C1

| product | reaction energy (kcal/mol) | kind |
|---|---|---|
| N#CC1=CC[C@]2(P)C=NC[C@@H]2C1 | -37 ± 1 | [4+2] cycloaddition |
| N#CC1=CC[C@H]2CN=C[C@@]2(P)C1 | -38 ± 1 | [4+2] cycloaddition |